Calculated reaction energies (electronic energies, gas phase; relative to separate molecules; products apart, ions in contact; closed-shell steps only)

From C=C1C[C@@H]2S[C@H]12.O=C1NC1Br
  O[C@]1(CC2=C[C@@H]3S[C@H]23)N[C@H]1Br   reaction energy -15.4 ± 0.8 kcal/mol
  O[C@@]1(CC2=C[C@@H]3S[C@H]23)N[C@H]1Br   reaction energy -13.7 ± 0.8 kcal/mol
  Br[C@H]1N[C@H]1OCC1=C[C@@H]2S[C@H]12   reaction energy 3.0 ± 0.8 kcal/mol

From C[C@@H]1C[C@H]1[CH+]CF
  CC[CH+]/C=C/CF   reaction energy -2.7 ± 0.5 kcal/mol
  F.[CH2+][C@H]1[C@@H]2C[C@]12C   reaction energy 33.5 ± 0.5 kcal/mol

From C=CBOC.OCC(O)Br
  C=C.COBOC(Br)CO   reaction energy -22.2 ± 0.7 kcal/mol
  COBCCOCC(O)Br   reaction energy -11.3 ± 0.7 kcal/mol

From C[C@@]12NO[C@]1(N)NCO2
  CC1(NO)OCNC1=N   reaction energy -7.2 ± 0.6 kcal/mol
  CC(=N)OCNC(N)=O   reaction energy -68.0 ± 0.6 kcal/mol
  CC1(NO)OCN=C1N   reaction energy -14.5 ± 0.6 kcal/mol
  CC1=NOC1(N)NCO   reaction energy 2.5 ± 0.7 kcal/mol

From [NH3+]CCCO
  C1C[OH+]C1.N   reaction energy 49.7 ± 0.4 kcal/mol
  C=CCO.[NH4+]   reaction energy 16.8 ± 0.3 kcal/mol
  C1C[NH2+]C1.O   reaction energy 10.5 ± 0.3 kcal/mol
  C=CC[NH3+].O   reaction energy 7.3 ± 0.3 kcal/mol
  [H][H].[NH2+]=CCCO   reaction energy 33.6 ± 0.3 kcal/mol
  [H][H].[NH3+]CCC=O   reaction energy 31.0 ± 0.3 kcal/mol
  C=O.CC[NH3+]   reaction energy 20.4 ± 0.4 kcal/mol

From N#Cc1ccc(C[NH3+])cc1
  C=[NH2+].N#Cc1ccccc1   reaction energy 27.6 ± 0.8 kcal/mol

From CCCC/C(=N\C)OCCl
  CCC1CO/C(=N/C)C1.Cl   reaction energy 1.2 ± 0.7 kcal/mol
  CCC/C=C(/NC)OCCl   reaction energy 11.2 ± 0.7 kcal/mol

From C=C=C(C)C(O)(F)C(C)=O
  C=C=C(C)C(=O)C(C)=O.F   reaction energy 8.4 ± 0.7 kcal/mol
  C=C1C(=C)[C@@](O)(F)[C@]1(C)O   reaction energy 3.7 ± 0.7 kcal/mol
  C=C1OC(C)=C(C)C1(O)F   reaction energy -15.4 ± 0.7 kcal/mol
  C=C=C(C)C(O)(F)C(=C)O   reaction energy 12.6 ± 0.7 kcal/mol
  C#C/C(C)=C(/F)C(C)=O.O   reaction energy 21.5 ± 0.7 kcal/mol
  C=C=C(C)C(=O)F.CC=O   reaction energy 7.5 ± 0.7 kcal/mol